Loss of acetaldehyde: 6 computed examples (electronic energies, gas phase; products apart; closed-shell steps only)

(barrier, reaction energy; kJ/mol)
CC(O)CP(C)S | CC=O.CP(C)S | 373 ± 2 | 53 ± 2
NC(=O)CC=O | CC=O.N=C=O | 353 ± 2 | 65 ± 2
CC(O)ON=C=S | CC=O.ON=C=S | 209 ± 2 | 66 ± 2
CC(=S)C(C)(C)C(C)O | CC(C)=C(C)S.CC=O | 143 ± 3 | 63 ± 3
C=CCCC(C)=O | C=CC=C.CC=O | 310 ± 1 | 111 ± 1
CC=C=C(CO)C(C)O | CC=C=CCO.CC=O | 351 ± 2 | 70 ± 2